Computed reactions, easiest found (gas phase, no zero-point energy; relative to separate molecules; products apart, ions in contact; closed-shell steps only)

C=N[C@]1(O)OCN[C@H]1C
→ C=NC(=O)C(C)NCO: activation energy 182 ± 3 kJ/mol   energy change 10 ± 3 kJ/mol
→ C=N.CC1NCOC1=O: activation energy 184 ± 3 kJ/mol   energy change 14 ± 3 kJ/mol
→ C=NC(C)C(O)(O)N=C: activation energy 192 ± 3 kJ/mol   energy change 32 ± 3 kJ/mol
→ C/C=N\CO/C(O)=N\C: activation energy 243 ± 3 kJ/mol   energy change 35 ± 3 kJ/mol
→ C=CNCO/C(O)=N/C: activation energy 262 ± 3 kJ/mol   energy change 20 ± 3 kJ/mol


C=C=C(C(=S)SCC)C1CC1
→ C#C/C(=C(\S)SCC)C1CC1: activation energy 159 ± 3 kJ/mol   energy change 41 ± 3 kJ/mol
→ C=C/C(=C1/S[S+]1[CH-]C)C1CC1: activation energy 182 ± 3 kJ/mol   energy change 80 ± 3 kJ/mol
→ C=CC(=C1SCCS1)C1CC1: activation energy 251 ± 9 kJ/mol   energy change -98 ± 3 kJ/mol
→ C#C/C(=C\CC)C(=S)SCC: activation energy 255 ± 9 kJ/mol   energy change -29 ± 3 kJ/mol
→ C1=CC1.CC#CC(=S)SCC: activation energy 320 ± 3 kJ/mol   energy change 220 ± 3 kJ/mol


CCN(C)CC(C)(N)OC
→ C=O.CCN(C)CC(C)=N.[H][H]: activation energy 297 ± 3 kJ/mol   energy change 177 ± 3 kJ/mol
→ CCN(C)/C=C(/C)OC.N: activation energy 314 ± 3 kJ/mol   energy change 81 ± 3 kJ/mol
→ CCN(C)/C=C(\C)OC.N: activation energy 324 ± 3 kJ/mol   energy change 72 ± 3 kJ/mol
→ C=C(CN(C)CC)OC.N: activation energy 334 ± 3 kJ/mol   energy change 75 ± 3 kJ/mol
→ C.CCN(C)CC(=N)OC: activation energy 403 ± 3 kJ/mol   energy change 18 ± 3 kJ/mol


C[BH-](C)[NH+]1CC1c1cccs1
→ C=Cc1cccs1.CBNC: activation energy 261 ± 3 kJ/mol   energy change -77 ± 3 kJ/mol
→ CBNC(CC)c1cccs1: activation energy 277 ± 9 kJ/mol   energy change -176 ± 3 kJ/mol
→ C[BH-](C)N1CC1C1=[S+]C=CC1: activation energy 313 ± 3 kJ/mol   energy change 240 ± 3 kJ/mol


O=C([O-])Cc1cccs1
→ [O-]/C(O)=C\c1cccs1: activation energy 189 ± 3 kJ/mol   energy change 38 ± 3 kJ/mol
→ C=C=C/C=C\[S-].O=C=O: activation energy 196 ± 3 kJ/mol   energy change 169 ± 3 kJ/mol
→ O=C1C/C(=C\C=C/[S-])O1: activation energy 226 ± 3 kJ/mol   energy change 147 ± 3 kJ/mol
→ O=C1CC2=C[CH-]C(O1)S2: activation energy 297 ± 3 kJ/mol   energy change 259 ± 3 kJ/mol
→ O=C(O)Cc1c[c-]cs1: activation energy 348 ± 3 kJ/mol   energy change 176 ± 3 kJ/mol


CCC1=CCC(C)(NC)C1=O
→ CCC1=C(O)C(C)(NC)C=C1: activation energy 421 ± 3 kJ/mol   energy change 64 ± 3 kJ/mol


C/C(=N\N)C(N)(O)C#N
→ C/C(=N\N)C(=O)C#N.N: activation energy 162 ± 3 kJ/mol   energy change 39 ± 3 kJ/mol
→ C/C(=N\N)C(=N)C#N.O: activation energy 234 ± 3 kJ/mol   energy change 41 ± 3 kJ/mol


C=C1CCCCC1(N)CCO
→ C[C@]12CCCC[C@@]1(N)CCO2: activation energy 232 ± 3 kJ/mol   energy change -61 ± 3 kJ/mol
→ C=C1CCCC/C1=C\CO.N: activation energy 311 ± 3 kJ/mol   energy change 59 ± 3 kJ/mol
→ C=CCCCCC(=N)CCO: activation energy 429 ± 3 kJ/mol   energy change 64 ± 3 kJ/mol
→ C=C1CCCCC1=N.CCO: activation energy 436 ± 3 kJ/mol   energy change 62 ± 3 kJ/mol


NC(O)(F)F.S=C=C=C=CS
→ OC(F)(F)NSC#C/C=C\S: activation energy 207 ± 3 kJ/mol   energy change -65 ± 3 kJ/mol


CCCC(N)OC(C)=O
→ CC(=O)O.CCCC=N: activation energy 100 ± 3 kJ/mol   energy change 73 ± 3 kJ/mol
→ CC(=O)O.CC/C=C/N: activation energy 155 ± 3 kJ/mol   energy change 81 ± 3 kJ/mol
→ CC=O.CCCC(N)=O: activation energy 268 ± 3 kJ/mol   energy change 60 ± 3 kJ/mol
→ C.CCCC1NC(=O)O1: activation energy 441 ± 3 kJ/mol   energy change 82 ± 3 kJ/mol


CCC1=CC(C)(S)C1
→ C=C(/C=C(\C)S)CC: activation energy 140 ± 2 kJ/mol   energy change -26 ± 2 kJ/mol
→ C/C=C1/C=C(C)C1.S: activation energy 240 ± 3 kJ/mol   energy change 82 ± 2 kJ/mol
→ C=C1C=C(CC)C1.S: activation energy 265 ± 9 kJ/mol   energy change 89 ± 2 kJ/mol
→ CC/C(C)=C/C(C)=S: activation energy 268 ± 2 kJ/mol   energy change -45 ± 2 kJ/mol
→ CCC1=CC(C)=C1.S: activation energy 287 ± 9 kJ/mol   energy change 228 ± 2 kJ/mol


CC(=[NH2+])[B-]1(O)COC1
→ CC1(N)COCB1O: activation energy 18 ± 2 kJ/mol   energy change -129 ± 2 kJ/mol
→ CC(=[NH2+])[B-]1(CO)CO1: activation energy 348 ± 2 kJ/mol   energy change 20 ± 2 kJ/mol
→ C.[NH+]#C[B-]1(O)COC1: activation energy 379 ± 3 kJ/mol   energy change 112 ± 2 kJ/mol